Calculated reactions (gas phase, electronic energies; relative to separate molecules; closed-shell steps only; machine-learned potential)

{
  "reactant": "C/C=C1\\CCC1SN",
  "reactions_kj_mol": [
    {
      "product": "C/C=C1/C=CC1.NS",
      "barrier": 242,
      "error": 3
    }
  ]
}

---

{
  "reactant": "C/[N+]([O-])=C/c1ccc(Cl)cc1",
  "reactions_kj_mol": [
    {
      "product": "CN1C=C2C=CC(Cl)=CC2O1",
      "barrier": 183,
      "error": 3,
      "type": "ring closure (ring of 5)"
    },
    {
      "product": "C=[N+](O)[CH-]c1ccc(Cl)cc1",
      "barrier": 235,
      "error": 3,
      "type": "[1,3] hydrogen shift"
    },
    {
      "product": "CN(O)/C=C1\\C=C=C(Cl)C=C1",
      "barrier": 440,
      "error": 3,
      "type": "hydrogen shift"
    }
  ]
}

---

{
  "reactant": "NCCO[SiH3]",
  "reactions_kj_mol": [
    {
      "product": "C1CO[SiH2]N1.[H][H]",
      "barrier": 191,
      "error": 2,
      "type": "loss of hydrogen"
    },
    {
      "product": "[NH3+]C[CH-]O[SiH3]",
      "barrier": 294,
      "error": 2,
      "type": "[1,3] hydrogen shift"
    },
    {
      "product": "C=CN.O[SiH3]",
      "barrier": 296,
      "error": 1
    },
    {
      "product": "NCC=O.[SiH4]",
      "barrier": 314,
      "error": 2
    },
    {
      "product": "CCO[SiH2]N",
      "barrier": 347,
      "error": 1
    },
    {
      "product": "NCC1O[SiH2]1.[H][H]",
      "barrier": 355,
      "error": 2,
      "type": "loss of hydrogen"
    },
    {
      "product": "N/C=C\\O[SiH3].[H][H]",
      "barrier": 419,
      "error": 2,
      "type": "loss of hydrogen"
    }
  ]
}

---

{
  "reactant": "COC[SiH2]OCOc1ccccc1",
  "reactions_kj_mol": [
    {
      "product": "CO[SiH](C)OCOc1ccccc1",
      "barrier": 258,
      "error": 4
    }
  ]
}

---

{
  "reactant": "CCC1C[SiH2]C(C(C)=N)=C1C",
  "reactions_kj_mol": [
    {
      "product": "C=C1/C(=C(/C)N)[SiH2]CC1CC",
      "barrier": 124,
      "error": 3,
      "type": "[1,5] hydrogen shift"
    },
    {
      "product": "C=C.CC(=N)C1[SiH2]CC=C1C",
      "barrier": 253,
      "error": 3,
      "type": "loss of ethylene"
    },
    {
      "product": "C.C=C1C(=C=N)[SiH2]CC1CC",
      "barrier": 348,
      "error": 3,
      "type": "loss of methane"
    }
  ]
}

---

{
  "reactant": "C=C1C=NC1.OC/C=C/CF",
  "reactions_kj_mol": [
    {
      "product": "OC[C@H]1[C@H](CF)CC2=CN1C2",
      "barrier": 164,
      "error": 3,
      "type": "[4+2] cycloaddition"
    },
    {
      "product": "OC[C@H]1CC2=CN(C2)[C@@H]1CF",
      "barrier": 179,
      "error": 3,
      "type": "[4+2] cycloaddition"
    },
    {
      "product": "CC1(OC/C=C/CF)C=NC1",
      "barrier": 219,
      "error": 3,
      "type": "addition"
    }
  ]
}